Calculated barriers (gas phase, no zero-point energy; relative to separate molecules; closed-shell steps only; machine-learned potential)

**C=NOC(=O)F.N/N=C(/F)P**

| product | barrier (kcal/mol) |
|---|---|
| N=NC(F)(P)CNOC(=O)F | 22.6 ± 0.8 |
| C=NOC(O)(F)N(N)C(F)=P | 42.4 ± 0.8 |
| NN(CN=O)C(F)(P)C(=O)F | 51.8 ± 0.8 |
| C=NOC(F)OP/C(F)=N\N | 59.9 ± 0.8 |

**CC=C=C/C(C=O)=C\O**

| product | barrier (kcal/mol) |
|---|---|
| C=C/C=C\C(C=O)=C/O | 71.3 ± 0.4 |

**C=NC1=CC1C**

| product | barrier (kcal/mol) |
|---|---|
| C=N[C]/C=C\C | 26.9 ± 0.4 |
| C=CC=C=NC | 31.3 ± 0.5 |
| C/N=C1C=C/1C | 60.1 ± 0.5 |
| CCN=C1C=C1 | 79.0 ± 0.4 |

**O=CN1COCCO1**

| product | barrier (kcal/mol) |
|---|---|
| O=C/N=C\OCCO | 65.7 ± 2.1 |
| O=CCOC/N=C/O | 73.5 ± 0.6 |
| C=COCN(O)C=O | 81.0 ± 0.6 |
| C=CON(C=O)CO | 84.3 ± 0.6 |
| O[C@@H]1[C@@H]2CON1CO2 | 93.7 ± 0.6 |